Loss of methane, calculated barrier and reaction energy (electronic energies, gas phase; products apart, ions in contact; closed-shell steps only)

(barrier, reaction energy; eV)
C=NC/C(=C/O)CC → C.C=NCC(=C)C=O: 2.97 ± 0.02, 0.41 ± 0.02
CCC1=C(N)COC[N+]12[BH2-]C2 → C.C=C1C(=N)COC[N+]12[BH2-]C2: 3.24 ± 0.03, 0.91 ± 0.03
CCNCC1(CC)CC1 → C.C=NCC1(CC)CC1: 3.68 ± 0.09, 0.73 ± 0.03
CB([SiH3])[C@@H](C)[C@](C)(N)CF → C.CB([SiH3])/C(C)=C(\N)CF: 3.82 ± 0.03, 0.56 ± 0.03
CC(=O)C1OCC=CCO1 → C.O=C=C1OCC=CCO1: 3.88 ± 0.02, 1.84 ± 0.02
CC(O)CCN(C)S → C.CN(S)CCC=O: 3.91 ± 0.02, 0.51 ± 0.02
C[SiH2]C/C=C(\C)OCCl → C.C/C(=C\C=[SiH2])OCCl: 4.16 ± 0.03, 1.96 ± 0.03
CC(=O)CN(N)C=N → C.N=CN1CC(=O)N1: 4.20 ± 0.03, 0.92 ± 0.03
CC/N=C(\CC)NC(C)C → C.C/C=N/C(CC)=N/CC: 4.22 ± 0.03, 0.86 ± 0.03
COCC(F)C=[N+](C)C → C.C=[N+]=CC(F)COC: 4.46 ± 0.03, 1.68 ± 0.03
CSOC(F)C(C)=N → C.CSOC(F)C#N: 4.48 ± 0.03, 0.59 ± 0.02
CC(=N)O[C@@]1(Cl)CC[C@@]1(C)O → C.C[C@@]1(O)CC[C@]1(Cl)OC#N: 4.60 ± 0.03, 1.21 ± 0.03